Isomers, calculated energies in kcal/mol (electronic energies, gas phase; best shapes found)

CC(C)PCl  0.0
CPC(C)Cl  14.4 ± 0.3
CC=[PH](C)Cl  25.1 ± 0.3

---

C=C/C=C/[SiH](C)N=O  0.0
C=C(C)/C=[Si](\C)N=O  15.8 ± 2.1
C=C(C)/C=[Si](/C)N=O  15.8 ± 2.1
C[SiH](C=C1CC1)N=O  19.0 ± 2.1
C/[Si](C=C1CC1)=[NH+]/[O-]  22.6 ± 2.1

---

CC(=O)OCCC(C)C  0.0
CC1(C)CCOC1(C)O  5.4 ± 0.4
CC(=O)CC(C)CCO  11.9 ± 0.4
C=C(O)OCCC(C)C  26.1 ± 0.4

---

C[C@@H]1CCC(C)(C)[C@H](Br)C1  0.0
C=C(C)CC(Br)C(C)(C)C  21.5 ± 0.7
CC(C)(C)C1(Br)CC1(C)C  34.9 ± 0.7

---

CC(=O)OC(C)Br  0.0
CC(=O)OCCBr  2.2 ± 0.5
CC1(Br)OCCO1  15.5 ± 0.5
C=C(O)OCCBr  29.6 ± 0.5

---

CC(=O)OCCc1ccco1  0.0
CC(=O)OC/C=C1/C=CCO1  14.2 ± 0.5
C[C@@]1(O)OCC=C2OC=C[C@H]21  25.8 ± 0.4
C=C=CC(=O)CCOC(C)=O  25.9 ± 0.5
C=C(O)OCCc1ccco1  26.3 ± 0.4
CC(=O)OCCC=C=CC=O  30.3 ± 0.5
CC(=O)O[C@@H]1C[C@]12C=CCO2  32.8 ± 0.5
CC(=O)OCC=C=C/C=C\O  36.9 ± 0.5
C[C@@]12OCC[C@]3(C=C[C@H]1O3)O2  74.1 ± 0.5